[1,4] hydrogen shift: 6 computed examples (gas phase, no zero-point energy; closed-shell steps only; machine-learned potential)

(barrier, reaction energy; kJ/mol)
- CCC(=O)C(CCl)SC=S → CC/C([O-])=C(CCl)\[S+]=C/S: 148 ± 3, 134 ± 3
- CCSC(=C=O)SC1CC1 → CCS/C(=C\[O-])[S+]=C1CC1: 233 ± 3, 158 ± 3
- C=C(C)OC(C)CC(C)=N → CC(=N)C[C-](C)[O+]=C(C)C: 265 ± 3, 208 ± 3
- C=C(SC)C(F)=C(C)C → C=[S+][C-](C)C(F)=C(C)C: 333 ± 9, 120 ± 3
- O=C(/C=C(\O)c1ccncc1)CCF → O=C(/C=C(\[O-])C1=CC=[N+]=CC1)CCF: 335 ± 4, 272 ± 10
- C=N/C(Br)=C/OC → C=NC(Br)/C=[O+]/[CH2-]: 370 ± 9, 208 ± 2